Partners for C=CCCN=C=N: lowest calculated barriers found (gas phase, no zero-point energy; reactants and products apart; ±3 kJ/mol)

hydrogen bromide: C=CCCNC(=N)Br, barrier 43 kJ/mol, ΔE -86 kJ/mol
hydrazine: C=CCCNC#N.NN, barrier 81 kJ/mol, ΔE -14 kJ/mol
N,N-dimethylvinylamine: CC(C/C=C/CN=C=N)N(C)C, barrier 165 kJ/mol, ΔE -79 kJ/mol
phosphine: CC(P)CCN=C=N, barrier 187 kJ/mol, ΔE -105 kJ/mol